Calculated reaction energies (electronic energies, gas phase; products apart; ±3 kJ/mol)

CC12CN1N(P)CC2(F)F
- CC1(C)N=[N+]([PH-])CC1(F)F: energy change -55 kJ/mol
- CC12C[NH+]1N([PH-])CC2(F)F: energy change 182 kJ/mol  ([1,3] hydrogen shift)
- CC12[CH-]N1[NH+](P)CC2(F)F: energy change 273 kJ/mol  (hydrogen shift)
- CC12CN1N(P)C=C2F.F: energy change 79 kJ/mol  (loss of hydrogen fluoride)
- C=C1CNN(P)CC1(F)F: energy change -40 kJ/mol

CC(CF)OC#CC#N
- C=CCF.N#CC=C=O: energy change -39 kJ/mol
- C/C=C\F.N#CC=C=O: energy change -52 kJ/mol
- C/C=C/F.N#CC=C=O: energy change -49 kJ/mol
- C=CCF.N#CC#CO: energy change 86 kJ/mol
- CC(CF)C(=C=O)C#N: energy change -152 kJ/mol  ([1,3] shift of a group)

C=C1C[C@@](N)([C@H](N)CC)SS1
- C=C(CC(=N)C(N)CC)SS: energy change 50 kJ/mol

OC1=C(O)NOCN1
- C=O.N=C(O)C(=N)O: energy change -153 kJ/mol  (retro-[4+2] cycloaddition)
- C=N/C(O)=C(/O)NO: energy change 48 kJ/mol